Calculated relative energies of isomers, kJ/mol (gas phase, no zero-point energy; best shapes found; ±3 kJ/mol)

O=C1CCN(SC(F)=S)CC1  0
CC1C(=O)CCN1SC(F)=S  0
O[C@@]12CCN(SC(F)=S)[C@@H]1C2  113
CCN(SC(F)=S)C1CC1=O  192

O=NC(CF)C(=O)CCl  0
FCOC1(CCl)C=NO1  11
O=N/C=C(\CCl)OCF  29
[C-]#[N+]OC(CCl)OCF  100

N#C[S+]([BH2-]/C(F)=C/CS)CC=O  0
N#C[S+]([BH2-]/C(F)=C/CS)C1CO1  108
N#C[S+]([BH2-]C(F)C1CS1)C1CO1  118

CC1=C(CF)C(C)OC1  0
C/C=C(/CF)C(C)C=O  11
C=C/C(CF)=C(/C)CO  61

C=NCC1(C(C)=O)CCCC1  0
C=C[C@@]1(CC)C=NC[C@@]1(C)O  34
C=NC[C@@]1(C(C)=O)CC[C@H]1C  71
C=CC(CC)(CN=C)C(C)=O  72

C=C(CO)N=N  0
OCC1=NNC1  35
CC1(N=N)CO1  45
N/N=C1/CC1O  83